Calculated reactions (gas phase, no zero-point energy; reactants and products apart; closed-shell steps only)

C=C[C:1]1(CC)C(N)=[C:3]=C=[CH:2]1 → C=C[C:1]1(CC)C(N)=[C:3]1C#[CH:2] ([1,3] shift of a group): broken C1-C2; formed C1-C3; reaction energy -35.1 ± 0.8 kcal/mol; barrier 27.1 ± 2.1 kcal/mol

C=[CH:1][C:2]1(CC)C(N)=C=C=[CH:3]1 → C=[CH:1][CH:3]1C#CC(N)=[C:2]1CC ([1,5] shift of a group): broken C1-C2; formed C1-C3; reaction energy -11.8 ± 0.9 kcal/mol; barrier 35.0 ± 2.1 kcal/mol

CCC1([CH:2]=[CH2:1])[CH:3]=C=C=[C:4]1N → CC[C@@]12[C@H:2]3[CH2:1][C@:4]1(N)C#C[C@@H:3]23 (rearrangement): formed C1-C4, C2-C3; reaction energy 6.8 ± 0.9 kcal/mol; barrier 37.9 ± 0.8 kcal/mol

CCC1([CH:2]=[CH2:1])[CH:3]=C=C=[C:4]1N → CC[C@@]12[C@H:2]3[CH2:1][C@@H:3]1C#C[C@@:4]23N (rearrangement): formed C1-C3, C2-C4; reaction energy 6.1 ± 0.8 kcal/mol; barrier 41.8 ± 0.8 kcal/mol

C=CC1(CC)C=C=[C:1]=C1[NH2:2] → C=CC1(CC)C=C=[CH:1]C1=[NH:2] ([1,3] hydrogen shift): broken N2-H3; formed C1-H3; reaction energy -32.5 ± 2.1 kcal/mol; barrier 42.8 ± 2.2 kcal/mol

CCC1(C=[CH2:1])C=C=[C:2]=[C:3]1N → CC[C@]12C=C=[CH:2][C@@:3]1(N)[CH:1]=C2 (rearrangement): broken C1-H4; formed C1-C3, C2-H4; reaction energy -17.8 ± 2.2 kcal/mol; barrier 55.6 ± 2.3 kcal/mol

FC(F)[N:1]1[CH2:2][O:3]1 → FC(F)[NH:1][CH:2]=[O:3] (rearrangement): broken N1-O3, C2-H4; formed N1-H4; reaction energy -69.1 ± 0.4 kcal/mol; barrier 40.2 ± 2.1 kcal/mol

F[CH:1](F)[N:2]1[CH2:3][O:4]1 → F[C:1](F)=[NH:2].[CH2:3]=[O:4] (loss of formaldehyde): broken C1-H5, N2-C3, N2-O4; formed N2-H5; reaction energy -31.9 ± 0.4 kcal/mol; barrier 54.9 ± 0.4 kcal/mol

CCP[C@H]1C[O:1][C@@H:2]([NH2:3])CS1 → CCPC(C[OH:1])SC[CH:2]=[NH:3] (rearrangement): broken O1-C2, N3-H4; formed O1-H4; reaction energy 12.1 ± 0.7 kcal/mol; barrier 56.9 ± 0.7 kcal/mol

CCP[C@H]1CO[C@@H:1]([NH2:2])[CH2:3]S1 → CCPC(CO[CH:1]=[NH:2])S[CH3:3] (rearrangement): broken C1-C3, N2-H4; formed C3-H4; reaction energy 7.9 ± 0.7 kcal/mol; barrier 86.0 ± 0.8 kcal/mol

C[N:1]1[C@H:2](F)[O:3][C@@H:4]1P → C/[N:1]=[CH:4]/P.F[CH:2]=[O:3] (retro-[2+2] cycloaddition): broken N1-C2, O3-C4; reaction energy -4.5 ± 0.5 kcal/mol; barrier 39.4 ± 0.5 kcal/mol

C[N:1]1[C@H](F)O[C@@H:2]1[PH2:3] → C[NH:1]C(F)O[CH:2]=[PH:3] (rearrangement): broken N1-C2, P3-H4; formed N1-H4; reaction energy -6.5 ± 0.5 kcal/mol; barrier 48.8 ± 0.5 kcal/mol

C[N:1]1[C@H:2](F)[O:3][C@@H:4]1P → C/[N:1]=[CH:2]/F.P[CH:4]=[O:3] (retro-[2+2] cycloaddition): broken N1-C4, C2-O3; reaction energy 5.6 ± 0.5 kcal/mol; barrier 52.9 ± 0.5 kcal/mol

CN1[C@@H](F)[O:1][C@H:2]1[PH2:3] → CN(C(F)[OH:1])[CH:2]=[PH:3] (rearrangement): broken O1-C2, P3-H4; formed O1-H4; reaction energy -17.1 ± 0.5 kcal/mol; barrier 53.0 ± 0.5 kcal/mol

CCCC(C(Cl)=[CH2:1])=[O:2] → CCCC1=C(Cl)[CH2:1][O:2]1 (ring closure (ring of 4)): formed C1-O2; reaction energy 27.4 ± 0.6 kcal/mol; barrier 55.9 ± 0.6 kcal/mol

C=C(Cl)C(=[O:1])[CH2:2][CH2:3][CH3:4] → C=C(Cl)C([OH:1])=[CH2:2].[CH2:3]=[CH2:4] (loss of ethylene): broken C2-C3, C4-H5; formed O1-H5; reaction energy 35.7 ± 0.6 kcal/mol; barrier 62.0 ± 0.6 kcal/mol

C=C(Cl)C(=[O:1])[CH2:2]CC → C=C(Cl)/C([OH:1])=[CH:2]/CC ([1,3] hydrogen shift): broken C2-H3; formed O1-H3; reaction energy 8.8 ± 0.6 kcal/mol; barrier 72.9 ± 0.6 kcal/mol

CCCC(=O)[C:2](=[CH2:1])[Cl:3] → CCCC(=O)[C:2]#[CH:1].[ClH:3] (loss of hydrogen chloride): broken C1-H4, C2-Cl3; formed Cl3-H4; reaction energy 33.2 ± 0.6 kcal/mol; barrier 82.2 ± 0.6 kcal/mol

O=C(CC[CH3:3])[C:2](Cl)=[CH2:1] → O=C1CC[CH2:3][CH2:1][CH:2]1Cl (rearrangement): broken C3-H4; formed C1-C3, C2-H4; reaction energy -19.9 ± 0.6 kcal/mol; barrier 93.3 ± 0.6 kcal/mol

C[C@]1(Br)CN[C@@H:1]([NH2:2])[S:3]1 → CC(Br)(CN[CH:1]=[NH:2])[SH:3] (rearrangement): broken C1-S3, N2-H4; formed S3-H4; reaction energy 5.9 ± 0.6 kcal/mol; barrier 40.6 ± 0.6 kcal/mol

C[C@]1(Br)C[NH:1][C@@H:2]([NH2:3])S1 → CC1(Br)C[N:1]=[CH:2]S1.[NH3:3] (loss of ammonia): broken N1-H4, C2-N3; formed N3-H4; reaction energy 9.3 ± 0.6 kcal/mol; barrier 52.1 ± 0.6 kcal/mol

C[C@:1]1([Br:2])CN[C@@H:3]([NH2:4])[S:5]1 → C[C:1](CN[CH:3]=[NH:4])=[S:5].[BrH:2] (loss of hydrogen bromide): broken C1-Br2, C3-S5, N4-H6; formed Br2-H6; reaction energy 23.9 ± 0.6 kcal/mol; barrier 58.0 ± 0.6 kcal/mol

N[C@@H]1NC[C@@:2](Br)([CH3:1])[S:3]1 → NC(NC[C:2](Br)=[CH2:1])[SH:3] (rearrangement): broken C1-H4, C2-S3; formed S3-H4; reaction energy 23.5 ± 0.6 kcal/mol; barrier 77.1 ± 2.1 kcal/mol

CC[C@@H](C)[C@:1](C)([OH:2])/[N:3]=C/F → CCC(C)[C:1](C)=[O:2].FC=[NH:3] (fragmentation): broken C1-N3, O2-H4; formed N3-H4; reaction energy 7.5 ± 0.7 kcal/mol; barrier 50.3 ± 0.7 kcal/mol

CC[C@@H:1](C)[C@@:2](C)(/N=C/F)[OH:3] → CC/[C:1](C)=[C:2](C)\N=C\F.[OH2:3] (loss of water): broken C1-H4, C2-O3; formed O3-H4; reaction energy 15.2 ± 0.7 kcal/mol; barrier 64.3 ± 0.7 kcal/mol

CC[C@@H:1](C)[C@:2](C)(O)/[N:3]=C/F → CC/[C:1](C)=[C:2](\C)O.FC=[NH:3] (fragmentation): broken C1-H4, C2-N3; formed N3-H4; reaction energy 18.8 ± 0.7 kcal/mol; barrier 70.5 ± 0.7 kcal/mol

CC[C@@H](C)[C@:1](/N=C/F)([CH3:2])[OH:3] → CCC(C)[C:1](/N=C/F)=[CH2:2].[OH2:3] (loss of water): broken C1-O3, C2-H4; formed O3-H4; reaction energy 16.0 ± 0.7 kcal/mol; barrier 72.1 ± 0.7 kcal/mol

CC[C@@H:1](C)[C@@:2](C)(/N=C/F)[OH:3] → CC[CH2:1]C.C[C:2](/N=C/F)=[O:3] (fragmentation): broken C1-C2, O3-H4; formed C1-H4; reaction energy 7.7 ± 0.7 kcal/mol; barrier 84.4 ± 0.7 kcal/mol

CC[C@@H](C)[C@:1](/N=C/F)([CH3:2])[OH:3] → CCC(C)[C:1](/N=C/F)=[O:3].[CH4:2] (loss of methane): broken C1-C2, O3-H4; formed C2-H4; reaction energy 4.6 ± 0.7 kcal/mol; barrier 84.4 ± 0.7 kcal/mol

F/C=[C:3](\[PH:2]C(Cl)=[CH2:1])[OH:4] → ClC([CH3:1])=[PH:2].FC=[C:3]=[O:4] (fragmentation): broken P2-C3, O4-H5; formed C1-H5; reaction energy 28.0 ± 0.6 kcal/mol; barrier 40.6 ± 0.6 kcal/mol

F/[CH:4]=C(\P[C:2](Cl)=[CH2:1])[OH:3] → F[C@H:4]1C(=[O:3])P[C@@H:2](Cl)[CH2:1]1 (rearrangement): broken O3-H5; formed C1-C4, C2-H5; reaction energy -28.1 ± 0.6 kcal/mol; barrier 61.8 ± 2.1 kcal/mol

C1=CN1[N:4]=[S:3].OCC(C=[NH:2])=[CH2:1] → OCC1=C[NH:2][S:3][N:4](N2C=C2)[CH2:1]1 ([4+2] cycloaddition): formed C1-N4, N2-S3; reaction energy -31.4 ± 0.8 kcal/mol; barrier 8.1 ± 0.8 kcal/mol

C=C(C=N)C[OH:1].S=NN1[CH:2]=[CH:3]1 → C=C(C=N)C[O:1][CH:3]1N(N=S)[CH2:2]1 (addition): broken O1-H4; formed O1-C3, H4-C2; reaction energy -54.9 ± 0.8 kcal/mol; barrier 29.3 ± 0.9 kcal/mol

Cl[C@@:1]12OC[C@@](Br)(C[S:3]1)[CH2:2]2 → Cl[C:1]1=[CH:2]C(Br)(C[SH:3])CO1 (rearrangement): broken C1-S3, C2-H4; formed S3-H4; reaction energy 10.0 ± 0.6 kcal/mol; barrier 53.3 ± 0.7 kcal/mol

Cl[C@@:1]12C[C@@](Br)(CO1)C[S:2]2 → Cl[C:1]1=[O+]CC(Br)(C[S-:2])C1 (ring opening): broken C1-S2; reaction energy 59.6 ± 2.1 kcal/mol; barrier 65.1 ± 2.1 kcal/mol

Cl[C@@:1]12SC[C@@](Br)(C[O:3]1)[CH2:2]2 → Cl[C:1]1=[CH:2]C(Br)(C[OH:3])CS1 (rearrangement): broken C1-O3, C2-H4; formed O3-H4; reaction energy 1.6 ± 0.6 kcal/mol; barrier 68.7 ± 2.1 kcal/mol

Cl[C@:1]12C[C@](Br)(C[O:2]1)C[S:3]2 → Cl[C-:1]1CC2(Br)C[O:2][S+:3]1C2 ([1,2] shift of a group): broken C1-O2; formed O2-S3; reaction energy 45.3 ± 0.6 kcal/mol; barrier 75.5 ± 2.1 kcal/mol

C=CC[O:2][N:3]=S.OC1([SH:1])CC=N1 → C=CC[OH:2].OC1([S:1][N:3]=S)CC=N1 (exchange): broken S1-H4, O2-N3; formed S1-N3, H4-O2; reaction energy -22.6 ± 2.2 kcal/mol; barrier 29.3 ± 0.9 kcal/mol

O[C:1]1([SH:2])CC=[N:3]1.S=NOC[CH:5]=[CH2:4] → O[C:1](C/C=[N:3]/[CH2:4][CH2:5]CON=S)=[S:2] (two become one): broken C1-N3, S2-H6; formed N3-C4, H6-C5; reaction energy -44.9 ± 0.8 kcal/mol; barrier 35.6 ± 0.9 kcal/mol

C=CCO[N:3]=[S:4].OC1(S)[CH2:1]C=[N:2]1 → C=CCO[NH:3][S:4][N:2]1C=[CH:1]C1(O)S (addition): broken C1-H5; formed N2-S4, H5-N3; reaction energy -4.2 ± 0.8 kcal/mol; barrier 38.7 ± 0.8 kcal/mol

FC1N=C[C:2]1=[O:1].n1nc(=[O:3])[nH:4][nH]1 → F[C@@H]1N=C[C@@:2]1([OH:1])[O:3]c1nn[nH][n:4]1 (addition): broken N4-H5; formed O1-H5, C2-O3; reaction energy -25.2 ± 0.8 kcal/mol; barrier 4.8 ± 0.8 kcal/mol

O=C1C(F)[N:2]=[CH:1]1.O=c1[nH][nH:4]n[n:3]1 → O=C1[C@H](F)[NH:2][C@H:1]1[n:3]1n[n:4][nH]c1=O (addition): broken N4-H5; formed C1-N3, N2-H5; reaction energy -46.1 ± 0.8 kcal/mol; barrier 11.0 ± 0.9 kcal/mol

FC1N=C[C:2]1=[O:1].O=c1nn[nH][nH:3]1 → O=c1nn[nH][n:3]1[C@:2]1([OH:1])C=N[C@H]1F (addition): broken N3-H4; formed O1-H4, C2-N3; reaction energy -15.2 ± 0.8 kcal/mol; barrier 39.1 ± 0.8 kcal/mol